Calculated reactions (gas phase, electronic energies)

Reactant: C=C(C#N)C(Br)=C=CC
Product: C/C=C1\CC(C#N)=C1Br
Barrier: 146 ± 3 kJ/mol

Reactant: C=C(C#N)C(Br)=C=CC
Product: CC#C/C(Br)=C(\C)C#N
Barrier: 205 ± 3 kJ/mol

Reactant: C=C(C#N)C(Br)=C=CC
Product: C=CC1=C(Br)C1(C)C#N
Barrier: 252 ± 3 kJ/mol

Reactant: C=C(C#N)C(Br)=C=CC
Product: C=C/C=C(/Br)C(=C)C#N
Barrier: 304 ± 3 kJ/mol

Reactant: C=C(C#N)C(Br)=C=CC
Product: C#CC#N.CCC#CBr
Barrier: 339 ± 3 kJ/mol

Reactant: C=C(C#N)C(Br)=C=CC
Product: C#C/C(Br)=C(/C#N)CC
Barrier: 349 ± 3 kJ/mol

Reactant: C#CC(C)(CO)CO
Product: C=C=C(C)CO.C=O
Barrier: 200 ± 1 kJ/mol

Reactant: C#CC(C)(CO)CO
Product: C=C1OCC1(C)CO
Barrier: 331 ± 2 kJ/mol

Reactant: C#CC(C)(CO)CO
Product: C#CC(C)CO.C=O
Barrier: 407 ± 1 kJ/mol

Reactant: C#CC(C)(CO)CO
Product: C#CCC(C)(O)CO
Barrier: 436 ± 1 kJ/mol

Reactant: C#CC(C)(CO)CO
Product: C=C1CC1(CO)CO
Barrier: 446 ± 2 kJ/mol

Reactant: C1=NCSC(C2CC2)=C1
Product: C=N/C=C\C(=S)C1CC1
Barrier: 105 ± 3 kJ/mol

Reactant: C1=NCSC(C2CC2)=C1
Product: C1=CC(C2CC2)SC=N1
Barrier: 208 ± 3 kJ/mol

Reactant: C1=NCSC(C2CC2)=C1
Product: C1=CN2CCC=C1SC2
Barrier: 324 ± 3 kJ/mol

Reactant: C1=NCSC(C2CC2)=C1
Product: C1=C/C=N\CSCCC=1
Barrier: 381 ± 9 kJ/mol

Reactant: C=NOC(C)=C=O
Product: C#N.CC(=O)C=O
Barrier: 63 ± 2 kJ/mol

Reactant: C=NOC(C)=C=O
Product: C=NC(=O)C(C)=O
Barrier: 74 ± 9 kJ/mol

Reactant: CC(=O)C(C)(C)C(C)Cl
Product: C=CC(C)(C)C(C)=O.Cl
Barrier: 227 ± 3 kJ/mol

Reactant: CC(=O)C(C)(C)C(C)Cl
Product: C=CCl.CC(C)=C(C)O
Barrier: 261 ± 3 kJ/mol

Reactant: CC(=O)C(C)(C)C(C)Cl
Product: CC(=O)C(C)(Cl)C(C)C
Barrier: 277 ± 3 kJ/mol

Reactant: CC(=O)C(C)(C)C(C)Cl
Product: CC1(C)[C@@H](Cl)C[C@]1(C)O
Barrier: 375 ± 3 kJ/mol

Reactant: CC(=O)C(C)(C)C(C)Cl
Product: C=C=O.CC(C)C(C)Cl
Barrier: 379 ± 3 kJ/mol

Reactant: N=C([O-])C(Cl)CO
Product: N/C([O-])=C(/Cl)CO
Barrier: 180 ± 2 kJ/mol

Reactant: N=C([O-])C(Cl)CO
Product: NC(=O)/C=C\O.[Cl-]
Barrier: 239 ± 2 kJ/mol

Reactant: CC(C)CC(N)(S)S
Product: CC(C)CC([NH3+])([S-])S
Barrier: 124 ± 2 kJ/mol

Reactant: CC(C)CC(N)(S)S
Product: CC(C)CC(N)=S.S
Barrier: 140 ± 2 kJ/mol

Reactant: CC(C)CC(N)(S)S
Product: CC(C)CC(=N)S.S
Barrier: 162 ± 2 kJ/mol

Reactant: NCOC(F)Cl
Product: C=N.Cl.O=CF
Barrier: 82 ± 2 kJ/mol